Easiest reactions found, calculated (electronic energies, gas phase; reactants and products apart; closed-shell steps only; machine-learned potential)

reactant: C=C=C(C=C)C(C)(C)F
product: C=C1CC=C1C(C)(C)F
reaction energy: -6 ± 1 kcal/mol
barrier: 35 ± 1 kcal/mol

reactant: C=C=C(C=C)C(C)(C)F
product: C#C/C(=C\C)C(C)(C)F
reaction energy: -3 ± 1 kcal/mol
barrier: 46 ± 1 kcal/mol

reactant: C=C=C(C=C)C(C)(C)F
product: C=CC(C(=C)F)=C(C)C
reaction energy: -10 ± 1 kcal/mol
barrier: 58 ± 1 kcal/mol

reactant: C=C=C(C=C)C(C)(C)F
product: C=C=C(C=C)C(=C)C.F
reaction energy: +16 ± 1 kcal/mol
barrier: 61 ± 1 kcal/mol

reactant: C=C=C(C=C)C(C)(C)F
product: C#CC(C=C)=C(C)C.F
reaction energy: +12 ± 1 kcal/mol
barrier: 63 ± 1 kcal/mol

reactant: C=C=C(C=C)C(C)(C)F
product: C=C(C)F.C=CC#CC
reaction energy: +23 ± 1 kcal/mol
barrier: 63 ± 1 kcal/mol

reactant: C=C=C(C=C)C(C)(C)F
product: C=CC1(C=C)CC1(C)F
reaction energy: +2 ± 1 kcal/mol
barrier: 64 ± 2 kcal/mol

reactant: C=C=C(C=C)C(C)(C)F
product: C=C(C)F.C=C=C=CC
reaction energy: +33 ± 1 kcal/mol
barrier: 72 ± 1 kcal/mol

---

reactant: CCC(Br)CO.NSC(N)=C=O
product: CC[C@@H](Br)COC(=O)[C@H](N)SN
reaction energy: -40 ± 1 kcal/mol
barrier: 59 ± 1 kcal/mol

reactant: CCC(Br)CO.NSC(N)=C=O
product: CC[C@@H](Br)[C@@H](O)/C(O)=C(/N)SN
reaction energy: -24 ± 1 kcal/mol
barrier: 79 ± 1 kcal/mol

---

reactant: C=CC=C(N)N.CC1C=NO1
product: C[C@@H]1ON2[C@@H]1CC=CC2(N)N
reaction energy: -25 ± 1 kcal/mol
barrier: 22 ± 1 kcal/mol

reactant: C=CC=C(N)N.CC1C=NO1
product: C=CC(C(N)N)N1C=C(C)O1
reaction energy: -1 ± 1 kcal/mol
barrier: 51 ± 1 kcal/mol

---

reactant: CC(Br)OC=S
product: CC=O.S=CBr
reaction energy: +19 ± 1 kcal/mol
barrier: 43 ± 1 kcal/mol

reactant: CC(Br)OC=S
product: Br.C=COC=S
reaction energy: +23 ± 1 kcal/mol
barrier: 50 ± 1 kcal/mol

reactant: CC(Br)OC=S
product: C=CBr.O=CS
reaction energy: +18 ± 1 kcal/mol
barrier: 50 ± 1 kcal/mol

reactant: CC(Br)OC=S
product: S=COCCBr
reaction energy: +2 ± 1 kcal/mol
barrier: 76 ± 1 kcal/mol

reactant: CC(Br)OC=S
product: CC=S.O=CBr
reaction energy: +15 ± 1 kcal/mol
barrier: 93 ± 1 kcal/mol

---

reactant: C=C(C)/C(O)=N\N
product: CC(C)=C(O)N=N
reaction energy: +1 ± 1 kcal/mol
barrier: 33 ± 1 kcal/mol

reactant: C=C(C)/C(O)=N\N
product: C=C(C)C(=O)NN
reaction energy: -12 ± 1 kcal/mol
barrier: 34 ± 1 kcal/mol

reactant: C=C(C)/C(O)=N\N
product: C[C@@H]1C[C@@]1(O)N=N
reaction energy: +16 ± 1 kcal/mol
barrier: 60 ± 2 kcal/mol

reactant: C=C(C)/C(O)=N\N
product: CC1(C)[NH2+]N=C1[O-]
reaction energy: +11 ± 1 kcal/mol
barrier: 63 ± 1 kcal/mol

reactant: C=C(C)/C(O)=N\N
product: CC1=C(O)N(N)C1
reaction energy: +23 ± 1 kcal/mol
barrier: 66 ± 1 kcal/mol

reactant: C=C(C)/C(O)=N\N
product: CC1C[NH2+]N=C1[O-]
reaction energy: +3 ± 1 kcal/mol
barrier: 78 ± 1 kcal/mol

---

reactant: CN/C=N/C(=N)N
product: C/N=C/NC(=N)N
reaction energy: -1 ± 1 kcal/mol
barrier: 46 ± 1 kcal/mol

reactant: CN/C=N/C(=N)N
product: CN/C=[NH+]/C(=N)[NH-]
reaction energy: +28 ± 1 kcal/mol
barrier: 47 ± 1 kcal/mol

reactant: CN/C=N/C(=N)N
product: CN/C=N/C#N.N
reaction energy: +14 ± 1 kcal/mol
barrier: 67 ± 1 kcal/mol

reactant: CN/C=N/C(=N)N
product: CNC=N.N#CN
reaction energy: +22 ± 1 kcal/mol
barrier: 67 ± 1 kcal/mol